Calculated reactions, lowest barriers found (gas phase, electronic energies; reactants and products apart; closed-shell steps only)

Start: COCCN(C)/C=C/C#N

| product | reaction energy (kJ/mol) | barrier (kJ/mol) |
|---|---|---|
| C/N=C/CC#N.C=COC | 80 ± 3 | 251 ± 3 |
| COCC/N=C/C(C)C#N | -8 ± 3 | 324 ± 9 |
| C/N=C\COC.C=CC#N | 115 ± 3 | 354 ± 3 |
| C/N=C/C(C#N)CCOC | -4 ± 3 | 357 ± 3 |
| CNCCOC/C=C/C#N | 19 ± 3 | 375 ± 3 |
| COCCN(C)C=C=C=N | 156 ± 3 | 447 ± 3 |


Start: C/C=C(\O)C(C)ONCl

| product | reaction energy (kJ/mol) | barrier (kJ/mol) |
|---|---|---|
| C[C@@H]1NO[C@@H](C)C1=O.Cl | -118 ± 3 | 141 ± 3 |
| C/C=C(\O)C(C)Cl.N=O | 11 ± 3 | 240 ± 3 |
| CC=C=O.CCONCl | 82 ± 3 | 403 ± 3 |


Start: C/N=C/B(C)C.C=CC(=S)C=N

| product | reaction energy (kJ/mol) | barrier (kJ/mol) |
|---|---|---|
| C=N[C@@H](B(C)C)[C@@H](C)C(=S)C=N | -96 ± 4 | 109 ± 4 |
| C[N+]#C[B-](C)(C)C(C)C(=S)C=N | -114 ± 4 | 128 ± 4 |
| C=CC(=C=N)[SH+][B-](C)(C)/C=N/C | -4 ± 4 | 230 ± 9 |


Start: C=C=C=N[C@@]1(C=C)S[C@@H]1Br

| product | reaction energy (kJ/mol) | barrier (kJ/mol) |
|---|---|---|
| C=C=C=NC(Br)(C=C)C=S | 12 ± 3 | 127 ± 3 |
| C=CC(=S)C(Br)C(=C)C#N | -189 ± 3 | 197 ± 3 |
| Br[C@H]1S[C@@]12[C@@H]1CCC#CN12 | 165 ± 3 | 203 ± 3 |
| C=C=C1SC1Br.C=CC#N | 9 ± 3 | 203 ± 3 |
| C=C=C=N/C(C=C)=C(\S)Br | -5 ± 3 | 204 ± 3 |


Start: C[C@@H]1C[C@@H](S/C=C/Cl)CN1

| product | reaction energy (kJ/mol) | barrier (kJ/mol) |
|---|---|---|
| CC1C=CCN1.S=CCCl | 100 ± 3 | 192 ± 3 |
| CC1CC=CN1.S/C=C/Cl | 84 ± 3 | 287 ± 9 |
| C=CCC(CN)S/C=C/Cl | 57 ± 3 | 303 ± 3 |
| C#CS[C@H]1CN[C@H](C)C1.Cl | 124 ± 3 | 304 ± 3 |
| C[C@@H]1C[C@@H]2CN1[C@H](Cl)CS2 | -74 ± 3 | 398 ± 3 |
| C[C@@H]1C[C@@H]2CN1[C@@H](Cl)CS2 | -62 ± 3 | 410 ± 3 |


Start: CC[SiH](CC=O)OO

| product | reaction energy (kJ/mol) | barrier (kJ/mol) |
|---|---|---|
| C=CO[SiH](CC)OO | -59 ± 2 | 106 ± 2 |
| CC[SiH](O)OCC=O | -357 ± 2 | 141 ± 3 |
| CCO[SiH](O)CC=O | -383 ± 2 | 149 ± 9 |
| CC[Si@@H]1C[C@H](O)OO1 | -19 ± 2 | 167 ± 2 |
| CC[SiH](/C=C\O)OO | 26 ± 2 | 266 ± 2 |
| OO[Si@@H]1CC[C@H](O)C1 | -9 ± 2 | 355 ± 2 |


Start: CN(/C=C/C(F)(F)F)CC1CC1

| product | reaction energy (kJ/mol) | barrier (kJ/mol) |
|---|---|---|
| C=CCCN(C)/C=C/C(F)(F)F | -22 ± 4 | 290 ± 4 |
| C=C(C)CN(C)/C=C/C(F)(F)F | -38 ± 4 | 301 ± 9 |


Start: C=CC(C)C(=C)C=S

| product | reaction energy (kJ/mol) | barrier (kJ/mol) |
|---|---|---|
| C=C=CSC/C=C/C | 60 ± 2 | 184 ± 2 |
| C[C@@H]1C2=CSC[C@@H]1C2 | 107 ± 2 | 225 ± 2 |


Start: CN(C)/C=C/[Si](C)(C)C

| product | reaction energy (kJ/mol) | barrier (kJ/mol) |
|---|---|---|
| C[NH+](C)/C=[C-]/[Si](C)(C)C | 247 ± 3 | 286 ± 3 |
| C.C=[Si](C)/C=C/N(C)C | 202 ± 3 | 394 ± 3 |
| C.CN(C)C=C=[Si](C)C | 241 ± 3 | 414 ± 3 |


Start: CN(/C=C/C(N)=O)C[Si](C)(C)C

| product | reaction energy (kJ/mol) | barrier (kJ/mol) |
|---|---|---|
| CN(/C=C/C(=N)O)C[Si](C)(C)C | 48 ± 4 | 182 ± 4 |


Start: C/C=C/[C@@H]1O[C@]1(N)O

| product | reaction energy (kJ/mol) | barrier (kJ/mol) |
|---|---|---|
| C/C=C/C(O)C(N)=O | -131 ± 2 | 74 ± 2 |
| C/C=C/C(O)C(=N)O | -71 ± 2 | 126 ± 2 |
| C/C=C/C1OC1=O.N | 42 ± 2 | 174 ± 2 |
| CC/C=C/OC(N)=O | -145 ± 2 | 201 ± 2 |
| CC(O)/C=C\C(N)=O | -128 ± 2 | 206 ± 2 |
| C/C=C/C1OC1=N.O | 84 ± 2 | 252 ± 2 |


Start: O=CSN=C(O)O

| product | reaction energy (kJ/mol) | barrier (kJ/mol) |
|---|---|---|
| O=CSNC(=O)O | -63 ± 2 | 141 ± 2 |